Loss of hydrogen, calculated (gas phase, electronic energies; products apart, ions in contact; closed-shell steps only)

barrier, reaction energy in kJ/mol
C/C(O)=C(\O)CF>>C=C(O)C(=O)CF.[H][H]  286 ± 2  95 ± 2
NC(C=[N+]([O-])[O-])c1ccc(F)cc1>>N=C(C=[N+]([O-])[O-])c1ccc(F)cc1.[H][H]  243 ± 4  41 ± 4
O=CC1=[PH]=C1>>O=C=C1C=P1.[H][H]  219 ± 2  146 ± 2
NCC#CNN>>NC=C=C=NN.[H][H]  329 ± 2  99 ± 2
NC1=C(NCO)C1>>NC1=CC/1=N/CO.[H][H]  313 ± 2  94 ± 2
CCC1CN(S)CO1>>CCC1C[N+]([S-])=CO1.[H][H]  188 ± 2  106 ± 2
N/C=C(\O)C(F)Cl>>N=CC(=O)C(F)Cl.[H][H]  324 ± 2  139 ± 2
O[SiH2]Cl>>O=[SiH]Cl.[H][H]  277 ± 1  199 ± 1
C/C=C(/CC)[SiH](N)F>>C/C=C1/CC[Si]1(N)F.[H][H]  340 ± 2  125 ± 2
CC(CN)[SiH2]N>>C[C@@H]1[C@@H](N)[Si@H]1N.[H][H]  370 ± 2  202 ± 2